Easiest reactions found, calculated (gas phase, electronic energies; relative to separate molecules; from a machine-learned potential, ±0.8 kcal/mol)

reactant: C/C=C1/CN1N.C1OC2=C1S2
product: C=C[C@]1([C@]23CO[C@H]2S3)CN1N
barrier: 0 kcal/mol
reaction energy: -101 kcal/mol